Calculated relative energies of isomers, kcal/mol (gas phase, no zero-point energy; best shapes found; ±0.5 kcal/mol)

C=C1N=C(CN)C(C)S1  0
C/C=C(/CN)NC=C=S  37
C#CSC(C)C(=N)CN  38
CC1S[C]CNCC1=N  54

C=C(O)C(=C)SC(=O)Cl  0
C=C1SC(Cl)OCC1=O  6
C=C1SC(Cl)OC=C1O  12
C=C(Cl)C(=O)COC=S  13
ClC1OCC2=C(CO2)S1  38

CC(=O)OC1CSC1  0
CC(=O)OC(C)C=S  1
C=C(CS)OC(C)=O  4
C=C(O)OC1CSC1  28

CC(O)Cc1ccccc1  0
C[C@@H]1CC2=CC=CC[C@H]2O1  26
C[C@@H]1C[C@H]2C=CC=C[C@@H]2O1  32

C[N+]1=[Si-]C1C(=O)F  0
C=[N+]1[SiH-]C1C(=O)F  25
[O-]/C(F)=C\[N+]1=[SiH]C1  33

OCC1NCCS1  0
SCC1NCCO1  5
SC1COCCN1  7
COCCNC=S  11
C=CNC(S)CO  15
C=C(S)NCCO  16
[S-]C1COCC[NH2+]1  30

CCC(C)C#C/C=C\N  0
CC=C=C(CC)CC=N  5
CCC(C)C#CCC=N  6

OCCCc1ccccc1  0
O[C@@H]1CCC2=CC=CC[C@@H]21  16
O[C@@H]1CCC2=CC=CC[C@H]21  16
C1=C[C@@H]2CCCO[C@H]2C=C1  22
C1=CCC2(C=C1)CCCO2  23
OCCC=C1C=CCC=C1  26
OC1CCC12C=CCC=C2  35

C=C(C)C(C)O  0
CC1OC1(C)C  7
C[C@@H]1C[C@]1(C)O  8

C#CC(Br)=C=C=C  0
C#CC1=C(Br)C1=C  13
BrC1=C=CCC#C1  45